Computed reactions, easiest found (electronic energies, gas phase; reactants and products apart; closed-shell steps only; machine-learned potential)

product, barrier, reaction energy (kcal/mol)

From COC#COCC1(C)CO1
CO/C=[C-]/[O+]=C/C1(C)CO1	50.5 ± 0.4	27.8 ± 0.5
C=[O+]/[C-]=C/OCC1(C)CO1	53.3 ± 0.4	30.3 ± 0.4
COC#COCC(C)C=O	61.6 ± 2.0	-19.1 ± 0.4
C=C(CO)COC#COC	63.8 ± 0.4	-6.6 ± 0.4
COC#CO/C=C(/C)CO	66.0 ± 0.4	-9.1 ± 0.4
From C=C(OC)[C@H](N)[C@@H](CBr)OC
CO/C(C)=C\N.CO/C=C/Br	60.3 ± 0.8	25.7 ± 0.8
C=C(OC)C(N)/C=C/Br.CO	70.0 ± 0.8	19.9 ± 0.8
C=C(OCC)[C@H](N)[C@H](O)CBr	112.2 ± 2.1	-12.7 ± 0.8
From CC(C)N1O[C@H](O)[C@H]1N
CC(C)/N=C/N.O=CO	41.2 ± 2.1	-48.2 ± 0.6
CC(C)[NH+]1O[C-](O)C1N	76.6 ± 0.6	57.1 ± 0.6
From CC(C)C1=NOS1.FC1=NOCO1
CC(C)=C1SON1C1(F)NOCO1	36.3 ± 0.9	-1.6 ± 0.9
From C[C@H]1S[C@@H]2CO[C@@]1(C)N2
C[C@@H](S)[C@]1(C)N=CCO1	48.4 ± 0.6	6.0 ± 0.7
C=C1N[C@@H](CO)S[C@@H]1C	57.1 ± 0.7	9.0 ± 0.6
C=C1OC[C@H](N)S[C@@H]1C	83.3 ± 0.6	13.4 ± 0.6
CC1(C)N[C@H]2CO[C@@H]1S2	92.2 ± 0.6	9.4 ± 0.6
CO[C@@]1(C)N=CS[C@@H]1C	93.3 ± 2.1	6.9 ± 0.6
From C=CCCO/C(=C/C)CC
C/C=C1\OCCCCC1C	56.0 ± 0.4	-15.4 ± 0.4
From CC(C)(P)C1([SiH3])NCO1
C=O.CC(C)(P)C(=N)[SiH3]	39.6 ± 0.6	1.6 ± 0.6
C=N.CC(C)(P)C(=O)[SiH3]	42.0 ± 0.7	-1.6 ± 0.6
CC(C)(P)C(=[SiH2])NCO	57.7 ± 0.6	2.0 ± 0.6
C=C(C)C1([SiH3])NCO1.P	68.6 ± 2.1	24.9 ± 0.6
From C[C@]1(N)CN2CNN1[C@H]2O
CC1(N)CNCNN1C=O	56.6 ± 0.7	-12.8 ± 0.7
C=C(N)N1NCN(C)C1O	85.2 ± 0.8	5.5 ± 0.7
O.[CH]N1CN=NC(C)(N)C1	98.6 ± 0.7	51.9 ± 0.7
From CB(C(=N)N)C(C)C
CB(C#N)C(C)C.N	61.8 ± 0.6	-1.6 ± 0.6
C.CC(C)B1NC1=N	68.0 ± 0.6	22.0 ± 0.6
From ClC1C=CC=C1.SNN1[C@H]2C[C@H]21
SNN1[C@H]2[C@H]([C@H]3C=CC[C@@H]3Cl)[C@H]21	52.3 ± 0.9	-25.7 ± 0.8
From CC1O[N+]23C=C2[C-]13
CC1O/C1=C1C=N/1	1.9 ± 0.5	-79.8 ± 0.5
C#CC1=NOC1C	8.0 ± 0.5	-90.0 ± 0.5
From C/N=c1/ncos1.CB(C)O
C/N=C1\SOC(C)N1B(C)O	36.9 ± 0.8	-35.6 ± 0.8
C/N=C(/N=C\OS)OB(C)C	43.7 ± 0.8	13.5 ± 0.8
C/N=C(/N=C\OB(C)C)SO	52.3 ± 0.8	6.3 ± 0.8
C/N=C1/NC(CB(C)O)OS1	77.6 ± 0.8	-12.7 ± 0.8